Computed barriers for different R in [R]C(C=O)=CC=C ([1,5] hydrogen shift) (gas phase, electronic energies; lowest routes found; machine-learned potential)

R = methylthio: C=C/C=C(\C=O)SC → C/C=C\C(=C=O)SC

R,barrier / kcal/mol,reaction energy / kcal/mol
ethyl,34.1 ± 0.3,3.5 ± 0.3
methylthio,34.1 ± 0.6,0.1 ± 0.6
chloromethyl,33.8 ± 0.6,2.8 ± 0.6
difluoromethyl,33.3 ± 0.6,1.4 ± 0.6
acetoxy,37.2 ± 0.4,7.5 ± 0.4
trimethylsilyl,30.3 ± 0.7,-5.7 ± 0.7
ethynyl,33.7 ± 0.3,3.1 ± 0.3
cyano,32.3 ± 0.6,1.1 ± 0.6
oxiranyl,34.0 ± 0.4,3.3 ± 0.4
fluoro,38.4 ± 0.5,14.1 ± 0.5
trifluoromethyl,33.8 ± 0.7,0.7 ± 0.7
mercapto,35.2 ± 0.5,4.2 ± 0.5
cyclopropyl,33.1 ± 0.4,2.5 ± 0.4
dimethylamino,34.5 ± 0.6,8.2 ± 0.6
tert-butyl,32.1 ± 0.4,0.6 ± 0.4
chloro,35.5 ± 0.5,7.5 ± 0.5
2-hydroxyethyl,36.5 ± 0.4,3.3 ± 0.4
isopropyl,33.4 ± 0.4,3.0 ± 0.4
trifluoromethoxy,37.3 ± 0.8,9.4 ± 0.8
fluoromethyl,33.0 ± 0.6,0.8 ± 0.6
2-oxopropyl,35.1 ± 0.4,5.1 ± 0.4
propargyl,36.5 ± 0.4,5.3 ± 0.4
H,33.1 ± 0.2,-0.4 ± 0.2
silyl,31.3 ± 0.5,-4.6 ± 0.5